Calculated reaction path (gas phase, electronic energies; ±1.6 kJ/mol)

CCCO[C@]1(C)C[C@H]1C → CC/C=C(\C)OCCC

Reactant (Å):
C -1.32 -1.43 -2.74
C -0.09 -1.96 -2.01
C 0.46 -0.97 -1.01
O -0.55 -0.69 -0.05
C -0.11 0.15 0.99
C 0.76 -0.54 2.01
C -1.14 1.14 1.43
C 0.06 1.60 0.64
C 1.11 2.47 1.27
H -2.12 -1.22 -2.04
H -1.08 -0.51 -3.28
H -1.68 -2.16 -3.47
H -0.34 -2.88 -1.48
H 0.70 -2.20 -2.72
H 1.35 -1.38 -0.52
H 0.76 -0.04 -1.51
H 0.25 -1.43 2.37
H 0.96 0.11 2.86
H 1.71 -0.84 1.58
H -1.18 1.39 2.48
H -2.09 1.10 0.92
H -0.15 1.82 -0.40
H 0.85 3.52 1.17
H 1.21 2.26 2.33
H 2.09 2.32 0.80

Transition state (Å), 295 kJ/mol above it:
C -2.16 -1.61 -1.88
C -1.13 -2.61 -1.39
C 0.11 -1.93 -0.86
O -0.24 -1.21 0.32
C 0.61 -0.19 0.67
C 2.07 -0.38 0.57
C 0.02 1.10 0.83
C 0.76 2.36 1.01
C 0.23 3.46 1.87
H -2.48 -0.96 -1.07
H -1.75 -0.99 -2.67
H -3.04 -2.12 -2.28
H -1.55 -3.24 -0.61
H -0.82 -3.27 -2.21
H 0.89 -2.66 -0.63
H 0.51 -1.23 -1.61
H 2.34 -1.41 0.82
H 2.57 0.30 1.27
H 2.48 -0.17 -0.42
H -1.01 1.10 1.17
H -0.02 1.67 -0.19
H 1.77 2.41 0.62
H -0.86 3.48 1.83
H 0.50 3.32 2.92
H 0.60 4.43 1.56

Product (Å), at -29 kJ/mol:
C -2.37 -2.06 -1.61
C -1.12 -2.78 -1.12
C 0.05 -1.85 -0.92
O -0.29 -0.92 0.10
C 0.59 0.13 0.27
C 2.03 -0.24 0.41
C 0.06 1.35 0.36
C 0.78 2.63 0.67
C 0.34 3.23 2.01
H -2.69 -1.31 -0.89
H -2.17 -1.55 -2.56
H -3.19 -2.75 -1.78
H -1.33 -3.28 -0.17
H -0.82 -3.55 -1.83
H 0.95 -2.41 -0.64
H 0.27 -1.31 -1.85
H 2.13 -1.05 1.13
H 2.62 0.60 0.75
H 2.45 -0.59 -0.53
H -1.01 1.42 0.24
H 0.58 3.35 -0.12
H 1.86 2.47 0.68
H -0.74 3.38 2.02
H 0.58 2.56 2.83
H 0.82 4.19 2.19

Changing bonds at start, saddle and product (Å; atoms numbered as listed): C5–C8 1.50, 2.58, 2.54; C7–H21 1.08, 1.18, 2.12; C8–H21 2.23, 1.60, 1.09